Calculated reactions (gas phase, electronic energies; products apart; from a machine-learned potential, ±3 kJ/mol)

C=N[C@@:1]1([Cl:2])[C@H](C)N=C(C)[NH:3]1>>C=N[C:1]1=[N:3]C(C)=NC1C.[ClH:2]
broken C1-Cl2, N3-H4; formed Cl2-H4
barrier 108 kJ/mol, ΔE = 49 kJ/mol

CC1=[N:4][C@@H](C)[C@:2](Cl)(N=[CH2:1])[NH:3]1>>CC(=[NH:3])[N:4]1C(C)[C:2](Cl)=N[CH2:1]1
broken C2-N3; formed C1-N4
barrier 227 kJ/mol, ΔE = -5 kJ/mol

C=[N:1][C@:2]1(Cl)NC(C)=N[C@H:3]1C>>C=[NH:1].Cc1n[c:3](C)[c:2](Cl)[nH]1
broken N1-C2, C3-H4; formed N1-H4
barrier 263 kJ/mol, ΔE = 39 kJ/mol

C[C:3]1=N[C@@H:4](C)[C@:2](Cl)(N=[CH2:1])N1>>C[C:3]1(/N=[CH:4]\C)N[C:2](Cl)=N[CH2:1]1
broken C2-C4; formed C1-C3
barrier 309 kJ/mol, ΔE = 29 kJ/mol